Calculated reactions and barriers (electronic energies, gas phase; products apart; closed-shell steps only; from a machine-learned potential)

reactant: O=C=[C:2]=N/C(F)=N\[CH3:1]
product: O=C=[CH:2]/N=C(/F)N=[CH2:1]
bonds: broken C1–H3; formed C2–H3
reaction energy: -26.6 ± 0.6 kcal/mol
barrier: 18.7 ± 0.6 kcal/mol

reactant: O=C=C=[N:2]/C(F)=N\[CH3:1]
product: [O-]C#C/[NH+:2]=C(\F)N=[CH2:1]
bonds: broken C1–H3; formed N2–H3
reaction energy: +4.1 ± 0.6 kcal/mol
barrier: 43.3 ± 2.1 kcal/mol

reactant: N[C@H](O)[C@@H:1]1C=C[CH2:2]1
product: NC(O)/[CH:1]=C/C=[CH2:2]
bonds: broken C1–C2
reaction energy: -9.9 ± 0.5 kcal/mol
barrier: 36.7 ± 0.5 kcal/mol

reactant: C1=C[C@@H]([C@H:2]([NH2:1])[OH:3])C1
product: C1=CC([CH:2]=[O:3])C1.[NH3:1]
bonds: broken N1–C2, O3–H4; formed N1–H4
reaction energy: +11.0 ± 0.5 kcal/mol
barrier: 42.4 ± 0.5 kcal/mol

reactant: N[C@H:1]([OH:2])[C@@H:3]1C=[CH:4]C1
product: C1=[CH:3]C[CH2:4]1.N[CH:1]=[O:2]
bonds: broken C1–C3, O2–H5; formed C4–H5
reaction energy: +2.1 ± 0.5 kcal/mol
barrier: 48.7 ± 0.5 kcal/mol

reactant: C1=C[C@@H]([C@H:2]([NH2:1])[OH:3])C1
product: C1=CC([CH:2]=[NH:1])C1.[OH2:3]
bonds: broken N1–H4, C2–O3; formed O3–H4
reaction energy: +13.5 ± 0.5 kcal/mol
barrier: 55.0 ± 0.5 kcal/mol

reactant: O[C@@H:2]([NH2:1])[C@@H:3]1C=[CH:4]C1
product: C1=[CH:3]C[CH2:4]1.O[CH:2]=[NH:1]
bonds: broken N1–H5, C2–C3; formed C4–H5
reaction energy: +12.8 ± 0.5 kcal/mol
barrier: 57.8 ± 0.5 kcal/mol

reactant: N[C@@H]([C@H]1C[CH:3]=[CH:2]1)[OH:1]
product: N[C@H]1[C@H]2C[C@@H:3]([O:1]1)[CH2:2]2
bonds: broken O1–H4; formed O1–C3, C2–H4
reaction energy: -5.3 ± 0.5 kcal/mol
barrier: 73.3 ± 0.5 kcal/mol

reactant: [SiH3][C@H]1C[NH:3][C@H:2]1[OH:1]
product: [SiH3]C(C[NH2:3])[CH:2]=[O:1]
bonds: broken O1–H4, C2–N3; formed N3–H4
reaction energy: -14.7 ± 0.4 kcal/mol
barrier: 38.6 ± 0.4 kcal/mol

reactant: O[C@H:1]1[NH:2]C[C@H:3]1[SiH3:4]
product: O/[CH:1]=[CH:3]/C[NH:2][SiH3:4]
bonds: broken C1–N2, C3–Si4; formed N2–Si4
reaction energy: -15.9 ± 0.4 kcal/mol
barrier: 51.4 ± 0.4 kcal/mol

reactant: [SiH3][C@@H]1C[NH:3][C@@H:2]1[OH:1]
product: [OH2:1].[SiH3]C1C[N:3]=[CH:2]1
bonds: broken O1–C2, N3–H4; formed O1–H4
reaction energy: +15.3 ± 0.4 kcal/mol
barrier: 55.6 ± 0.4 kcal/mol

reactant: O[C@H:1]1[NH:2][CH2:3][C@H:4]1[SiH3]
product: O[CH:1]=[NH:2].[SiH3][CH:4]=[CH2:3]
bonds: broken C1–C4, N2–C3
reaction energy: +4.0 ± 0.4 kcal/mol
barrier: 58.4 ± 0.4 kcal/mol

reactant: O[C@@H:1]1[NH:2][CH2:3][C@@H:4]1[SiH3]
product: O/[CH:1]=[CH:4]\[SiH3].[NH:2]=[CH2:3]
bonds: broken C1–N2, C3–C4
reaction energy: +15.2 ± 0.4 kcal/mol
barrier: 62.2 ± 2.0 kcal/mol

reactant: CC(C)[Si](C)(C)C[CH2:1][NH:2][NH2:3]
product: CC(C)[Si](C)(C)C[CH:1]=[NH:2].[NH3:3]
bonds: broken C1–H4, N2–N3; formed N3–H4
reaction energy: -15.4 ± 0.7 kcal/mol
barrier: 74.9 ± 0.7 kcal/mol

reactant: C[CH:1](C)[Si:2](C)(C)[CH2:3]CNN
product: C[CH2:1]C.C[Si:2](C)=[CH:3]CNN
bonds: broken C1–Si2, C3–H4; formed C1–H4
reaction energy: +49.2 ± 0.7 kcal/mol
barrier: 92.7 ± 0.7 kcal/mol

reactant: CC(C)[Si](C)(C)[CH2:1][CH2:2][NH:3]N
product: CC(C)[Si](C)(C)[CH3:1].N[N:3]=[CH2:2]
bonds: broken C1–C2, N3–H4; formed C1–H4
reaction energy: +11.2 ± 0.7 kcal/mol
barrier: 98.3 ± 0.7 kcal/mol

reactant: CC1(P)OCC([OH:1])=[C:2]=C1F
product: CC1(P)OCC(=[O:1])[CH:2]=C1F
bonds: broken O1–H3; formed C2–H3
reaction energy: -46.7 ± 0.7 kcal/mol
barrier: 23.8 ± 0.7 kcal/mol

reactant: C[C:1]1(P)[O:2][CH2:3]C(O)=C=[C:4]1F
product: C[C:1](P)=[O:2].OC(C#[C:4]F)=[CH2:3]
bonds: broken C1–C4, O2–C3
reaction energy: +19.6 ± 0.7 kcal/mol
barrier: 48.2 ± 0.7 kcal/mol

reactant: C[C:1]1([PH2:2])C(F)=C=C(O)C[O:3]1
product: C[C:1](C(F)=C=C(O)C[OH:3])=[PH:2]
bonds: broken C1–O3, P2–H4; formed O3–H4
reaction energy: -10.0 ± 0.7 kcal/mol
barrier: 52.1 ± 0.7 kcal/mol

reactant: CC1([PH2:1])OCC(O)=[C:2]=[C:3]1F
product: C[C@@]12OCC(O)=[CH:2][C@:3]1(F)[PH:1]2
bonds: broken P1–H4; formed P1–C3, C2–H4
reaction energy: -33.3 ± 0.7 kcal/mol
barrier: 59.8 ± 0.7 kcal/mol

reactant: OC1=C=C(F)[C:2](P)([CH3:1])[O:3]C1
product: OC(=C=C(F)[C:2](P)=[CH2:1])C[OH:3]
bonds: broken C1–H4, C2–O3; formed O3–H4
reaction energy: -9.4 ± 0.7 kcal/mol
barrier: 60.1 ± 0.7 kcal/mol

reactant: Cl[C@@H]1C[C@H:1]2[S:2]C[C@@H]1[S:3]2
product: ClC1C[CH-:1][S+:3]2C1C[S:2]2
bonds: broken C1–S2; formed S2–S3
reaction energy: +38.7 ± 0.6 kcal/mol
barrier: 55.9 ± 2.1 kcal/mol

reactant: C1S[C@H]2S[C@@H]1[C@H:2]([Cl:1])[CH2:3]2
product: C1S[C@H]2S[C@@H]1[CH:2]=[CH:3]2.[ClH:1]
bonds: broken Cl1–C2, C3–H4; formed Cl1–H4
reaction energy: +24.4 ± 0.6 kcal/mol
barrier: 62.3 ± 0.6 kcal/mol